Calculated reactions, lowest barriers found (gas phase, no zero-point energy; products apart)

product, barrier, reaction energy (kJ/mol)

Reactions of CN(CCN)C1=CPCC1
CN(CCN)C12CCP1C2	218 ± 9	71 ± 3
CN1CCNC12CCPC2	236 ± 3	-33 ± 3
CN1CCN[C@@H]2PCC[C@H]21	290 ± 3	-28 ± 3
CN(CCN)C1C=PCC1	320 ± 9	24 ± 3
C=CN.CNC1=CPCC1	332 ± 3	53 ± 3
C=C(/C=P\C)N(C)CCN	419 ± 3	77 ± 3